Lowest calculated barriers found (electronic energies, gas phase; products apart; from a machine-learned potential, ±0.6 kcal/mol)

# CC1(C)CC(=N)O1
* C=C(C)C.N=C=O, activation energy 47 kcal/mol   ΔE = 0 kcal/mol  (retro-[2+2] cycloaddition)
* C=C=N.CC(C)=O, activation energy 64 kcal/mol   ΔE = 26 kcal/mol  (retro-[2+2] cycloaddition)
* CC(C)(O)CC#N, activation energy 68 kcal/mol   ΔE = -12 kcal/mol
* CC(C)(C)OC#N, activation energy 90 kcal/mol   ΔE = 2 kcal/mol
* CC(C)(O)C=C=N, activation energy 92 kcal/mol   ΔE = 16 kcal/mol
* CC1(C)C=C(N)O1, activation energy 94 kcal/mol   ΔE = 17 kcal/mol

* * *

# CC1=C(O)NC(=O)PN1
* CC1NP=C([O-])[NH+]=C1O, activation energy 43 kcal/mol   ΔE = 23 kcal/mol  (hydrogen shift)
* CC(=C=O)NPC(=N)O, activation energy 55 kcal/mol   ΔE = 30 kcal/mol
* CC1=C(O)NC([O-])P=[NH+]1, activation energy 58 kcal/mol   ΔE = 49 kcal/mol  ([1,2] hydrogen shift)
* CC1=C(O)NC(O)=PN1, activation energy 59 kcal/mol   ΔE = 18 kcal/mol  ([1,3] hydrogen shift)
* CC(=C=O)NPC(N)=O, activation energy 61 kcal/mol   ΔE = 16 kcal/mol
* CC1=C=NC(=O)PN1.O, activation energy 62 kcal/mol   ΔE = 51 kcal/mol  (loss of water)
* CC(=N)C(=N)O.O=C=P, activation energy 64 kcal/mol   ΔE = 24 kcal/mol  (retro-[4+2] cycloaddition)
* C/C(NP=C=O)=C(/N)O, activation energy 72 kcal/mol   ΔE = 24 kcal/mol
* C/C(=N/PC=O)C(=N)O, activation energy 83 kcal/mol   ΔE = 21 kcal/mol